Easiest reactions found, calculated (gas phase, electronic energies; from a machine-learned potential, ±0.5 kcal/mol)

O[C@H]1[C@@H]2CN=CN12

| product | reaction energy (kcal/mol) | barrier (kcal/mol) | kind |
|---|---|---|---|
| C=N/C=N\C=C\O | 4.5 | 40.3 |  |
| O=CC1CN=CN1 | -22.1 | 42.5 |  |
| OC1CC=NC=N1 | -17.6 | 45.6 |  |
| OC1C=CNC=N1 | -22.9 | 55.1 |  |
| OC1=CCNC=N1 | -25.3 | 57.7 |  |